Computed reactions and their energies (gas phase, electronic energies; reactants and products apart; closed-shell steps only)

CSC1(S)C=C1.NC1=COOO1

| product | reaction energy (kcal/mol) |
|---|---|
| CS[C@@]1(S)C[C@@H]1[C@H]1OOOC1=N | -71 ± 1 |


CS[C@@]1(N(C)O)CC=C[C@H]1C

| product | reaction energy (kcal/mol) |
|---|---|
| CSC1([NH+](C)[O-])CC=CC1C | 15 ± 1 |
| C[C@@H]1C=CC[C@@]1([S-])[N+](C)(C)O | 13 ± 1 |
| C[C@@H]1[C@H]2CC[C@]1(N(C)O)SC2 | -17 ± 1 |
| CN=O.CS[C@H]1CC=C[C@H]1C | 23 ± 1 |


C[BH2-]C(C#[O+])c1cccs1

| product | reaction energy (kcal/mol) |
|---|---|
| CBC(C=O)c1cccs1 | -25 ± 1 |
| CBC(=O)/C=C1\CC=CS1 | -8 ± 1 |


C=CC(N)=C=O.FC1(F)NO1

| product | reaction energy (kcal/mol) |
|---|---|
| C=CC(=N)C(=O)OC(N)(F)F | -92 ± 1 |
| C/C=C(/N)C(=O)N1OC1(F)F | -34 ± 1 |


CC=C=C(C)C(C)(F)Br

| product | reaction energy (kcal/mol) |
|---|---|
| C/C=C(Br)/C(C)=C(\C)F | -12 ± 1 |
| Br.CC#C/C(C)=C(\C)F | 15 ± 1 |
| Br.C=C(F)C(C)=C=CC | 20 ± 1 |
| C=C(Br)C(C)=C=CC.F | 15 ± 1 |
| CC#C/C(C)=C(/C)Br.F | 12 ± 1 |
| C=C(F)Br.CC#CCC | 32 ± 1 |


NN(O)COO.O=C1ONC2=C1C2

| product | reaction energy (kcal/mol) |
|---|---|
| NN(O)COOC1(O)ONC2=C1C2 | -1 ± 1 |


NC[SiH2][SiH](CN)ON

| product | reaction energy (kcal/mol) |
|---|---|
| NC[SiH2]O[SiH](N)CN | -104 ± 1 |
| NCO[SiH](N)[SiH2]CN | -62 ± 1 |
| N=O.NC[SiH2][SiH2]CN | 62 ± 2 |


C=C/C(CO)=C(/C)O

| product | reaction energy (kcal/mol) |
|---|---|
| C/C=C(/CO)C(C)=O | -9 ± 1 |
| C=O.CC=C=C(C)O | 34 ± 1 |
| C=CC(=C)C(=C)O.O | 13 ± 1 |
| C/C(O)=C1\COC1C | 11 ± 1 |
| C/C(O)=C1/CCOC1 | -7 ± 1 |


CC1=C[C@@H]1S[C@@H](C)S

| product | reaction energy (kcal/mol) |
|---|---|
| CC1=CC1S.CC=S | 22 ± 1 |
| CC(=S)S.CC1C=C1 | 19 ± 1 |
| C.CC1=CC1SC=S | 13 ± 1 |


C=C(C)[C@@](O)(CCC)[C@H](C)O

| product | reaction energy (kcal/mol) |
|---|---|
| C.C=C(C)C(O)(C=O)CCC | 10 ± 1 |


CC/C(O)=C(\O)SC

| product | reaction energy (kcal/mol) |
|---|---|
| CCC(O)=C=O.CS | 31 ± 1 |
| C.CCC(=O)C(O)=S | -4 ± 1 |
| C.C=C(O)C(=O)SC | -1 ± 1 |
| CC[C@@]1(O)S[C@@]1(C)O | -3 ± 1 |
| CC.CSC(O)=C=O | 39 ± 1 |


N/C=C1\COC(=S)O1

| product | reaction energy (kcal/mol) |
|---|---|
| C=C1OC1N.O=C=S | 11 ± 1 |
| N=Cc1coc(=S)o1.[H][H] | 29 ± 1 |
| NC#CCOC(O)=S | 23 ± 1 |
| N[C@@H]1S[C@@]23OC[C@@]12O3 | 76 ± 1 |
| N/C=C(\C=O)OC=S | 3 ± 1 |